Calculated reactions, lowest barriers found (gas phase, electronic energies; products apart, ions in contact; closed-shell steps only; from a machine-learned potential)

Reactant: CCC[C@H](O)[C@H](C)O
Product: CC/C=C/C(C)O.O
Barrier: 70 ± 1 kcal/mol
Reaction energy: 15 ± 1 kcal/mol

Reactant: CCC[C@H](O)[C@H](C)O
Product: C=CC(O)CCC.O
Barrier: 70 ± 1 kcal/mol
Reaction energy: 17 ± 1 kcal/mol

Reactant: CCC[C@H](O)[C@H](C)O
Product: CCC/C=C(\C)O.O
Barrier: 77 ± 1 kcal/mol
Reaction energy: 11 ± 1 kcal/mol

Reactant: CCC[C@H](O)[C@H](C)O
Product: CC(O)C=O.CCC
Barrier: 87 ± 1 kcal/mol
Reaction energy: 14 ± 1 kcal/mol

Reactant: CCC[C@H](O)[C@H](C)O
Product: CC=O.CCCCO
Barrier: 95 ± 1 kcal/mol
Reaction energy: 18 ± 1 kcal/mol

* * *

Reactant: CSC[C@H](N)[C@@H](O)Cl
Product: CSCC(N)C=O.Cl
Barrier: 39 ± 1 kcal/mol
Reaction energy: 15 ± 1 kcal/mol

Reactant: CSC[C@H](N)[C@@H](O)Cl
Product: CSCC([NH3+])[C]O.[Cl-]
Barrier: 72 ± 1 kcal/mol
Reaction energy: 61 ± 1 kcal/mol

Reactant: CSC[C@H](N)[C@@H](O)Cl
Product: C.N[C@]1([C@@H](O)Cl)CS1
Barrier: 82 ± 2 kcal/mol
Reaction energy: 14 ± 1 kcal/mol

Reactant: CSC[C@H](N)[C@@H](O)Cl
Product: CSCCN.O=CCl
Barrier: 95 ± 1 kcal/mol
Reaction energy: 17 ± 1 kcal/mol

* * *

Reactant: C=CC(C)(P)C(=C)CCCN
Product: C=C(CCCN)[C@]1(C)P[C@H]1C
Barrier: 59 ± 2 kcal/mol
Reaction energy: -8 ± 1 kcal/mol

Reactant: C=CC(C)(P)C(=C)CCCN
Product: C[C@]1(P)[C@H]2CC[C@]21CCCN
Barrier: 63 ± 2 kcal/mol
Reaction energy: 7 ± 1 kcal/mol

Reactant: C=CC(C)(P)C(=C)CCCN
Product: CC1(P)CCC=C1CCCN
Barrier: 103 ± 1 kcal/mol
Reaction energy: -23 ± 1 kcal/mol

Reactant: C=CC(C)(P)C(=C)CCCN
Product: C=CC(C)(P)C(=C)CC.C=N
Barrier: 106 ± 1 kcal/mol
Reaction energy: 21 ± 1 kcal/mol

* * *

Reactant: C=NCC1NS1
Product: C=NC/C=[NH+]\[S-]
Barrier: 30 ± 1 kcal/mol
Reaction energy: -3 ± 1 kcal/mol

Reactant: C=NCC1NS1
Product: C=NCSC=N
Barrier: 43 ± 2 kcal/mol
Reaction energy: -15 ± 1 kcal/mol

Reactant: C=NCC1NS1
Product: C=NCC(=N)S
Barrier: 49 ± 2 kcal/mol
Reaction energy: -21 ± 1 kcal/mol

Reactant: C=NCC1NS1
Product: C=NC/C=N/S
Barrier: 60 ± 1 kcal/mol
Reaction energy: -6 ± 1 kcal/mol

* * *

Reactant: FCC(P)(Br)CBr
Product: Br.FCC(=P)CBr
Barrier: 50 ± 1 kcal/mol
Reaction energy: 20 ± 1 kcal/mol

Reactant: FCC(P)(Br)CBr
Product: Br.F/C=C(/P)CBr
Barrier: 55 ± 1 kcal/mol
Reaction energy: 18 ± 1 kcal/mol

Reactant: FCC(P)(Br)CBr
Product: Br.FC/C(P)=C/Br
Barrier: 56 ± 1 kcal/mol
Reaction energy: 21 ± 1 kcal/mol

Reactant: FCC(P)(Br)CBr
Product: C=C(Br)CF.PBr
Barrier: 65 ± 1 kcal/mol
Reaction energy: 12 ± 1 kcal/mol

Reactant: FCC(P)(Br)CBr
Product: BrCC1(Br)CP1.F
Barrier: 68 ± 1 kcal/mol
Reaction energy: 10 ± 1 kcal/mol

Reactant: FCC(P)(Br)CBr
Product: FC(Br)(CP)CBr
Barrier: 79 ± 1 kcal/mol
Reaction energy: -3 ± 1 kcal/mol

Reactant: FCC(P)(Br)CBr
Product: CF.P=C(Br)CBr
Barrier: 88 ± 2 kcal/mol
Reaction energy: 27 ± 1 kcal/mol

* * *

Reactant: CC=C=C1CN=CN1
Product: C/C=C\C1=NC=NC1
Barrier: 57 ± 1 kcal/mol
Reaction energy: -20 ± 1 kcal/mol

Reactant: CC=C=C1CN=CN1
Product: C.C#CC1=NC=NC1
Barrier: 86 ± 1 kcal/mol
Reaction energy: 17 ± 1 kcal/mol